Computed reactions, easiest found (electronic energies, gas phase; ±0.4 kcal/mol)

Start: C=CCO/C=C\C1CCC1

| product | barrier (kcal/mol) | reaction energy (kcal/mol) |
|---|---|---|
| C=CCC(C=O)C1CCC1 | 33.5 | -18.4 |
| C1=COCC(C2CCC2)C1 | 69.0 | -24.9 |